Retro-[2+1] cycloaddition: 5 computed examples (gas phase, no zero-point energy; products apart)

barrier, reaction energy in kcal/mol
CCC1(C)NC1=O → CCC(C)=N.[C-]#[O+]: 31.8 ± 0.5, -16.5 ± 0.5
O=C1O[C@]1(F)[BH2-][NH2+][C@@H](Cl)SN=S → O=C(F)[BH2-][NH2+]C(Cl)SN=S.[C-]#[O+]: 20.4 ± 2.2, -30.3 ± 2.2
NCN1C(=O)C1F → NC/N=C/F.[C-]#[O+]: 33.1 ± 0.5, -18.1 ± 0.5
CO[C@H]1C(=O)[C@]1(C)S → CO/C=C(\C)S.[C-]#[O+]: 26.6 ± 0.6, -23.4 ± 0.6
N=C1OC1(Cl)NO → O=C(Cl)NO.[C-]#[NH+]: 21.4 ± 0.5, -14.5 ± 0.5